Calculated barriers (gas phase, no zero-point energy; from a machine-learned potential)

reactant: C=C(PO)/C(C)=C(\C)C(=N)O
product: C=C(PO)/C(C)=C(\C)C(N)=O
barrier: 33.9 ± 0.8 kcal/mol

reactant: C=C(PO)/C(C)=C(\C)C(=N)O
product: C=C(C(=N)O)/C(C)=C(\C)PO
barrier: 36.5 ± 0.8 kcal/mol

reactant: C=C(PO)/C(C)=C(\C)C(=N)O
product: C=C1P(O)[C@]1(C)[C@H](C)C(=N)O
barrier: 46.9 ± 0.8 kcal/mol

reactant: C=C(PO)/C(C)=C(\C)C(=N)O
product: C/C(C(=N)O)=C(/C)C1CP1O
barrier: 51.2 ± 2.1 kcal/mol

reactant: C=C(PO)/C(C)=C(\C)C(=N)O
product: C/C(C(=N)O)=C(/C)C1(C)OP1
barrier: 63.9 ± 0.8 kcal/mol

reactant: C=C(PO)/C(C)=C(\C)C(=N)O
product: C=C(PO)[C@H](C)[C@]1(C)OC1=N
barrier: 67.4 ± 0.8 kcal/mol


reactant: C=NC(=C)C(C)(CN)OC
product: C=N.C=N/C(C)=C(\C)OC
barrier: 49.6 ± 0.7 kcal/mol

reactant: C=NC(=C)C(C)(CN)OC
product: C/N=C1\CNCC1(C)OC
barrier: 58.2 ± 0.7 kcal/mol

reactant: C=NC(=C)C(C)(CN)OC
product: C=NC(=C)/C(C)=C/N.CO
barrier: 68.8 ± 0.7 kcal/mol

reactant: C=NC(=C)C(C)(CN)OC
product: C=N[C@H]1CNC[C@@]1(C)OC
barrier: 101.4 ± 0.7 kcal/mol


reactant: CCC(O)(OC)OC
product: CCC(=O)OC.CO
barrier: 37.9 ± 0.3 kcal/mol

reactant: CCC(O)(OC)OC
product: C/C=C(\O)OC.CO
barrier: 64.3 ± 0.3 kcal/mol

reactant: CCC(O)(OC)OC
product: CCC(=O)O.COC
barrier: 71.2 ± 0.3 kcal/mol

reactant: CCC(O)(OC)OC
product: CC=C(OC)OC.O
barrier: 72.1 ± 0.3 kcal/mol

reactant: CCC(O)(OC)OC
product: CC.COC(=O)OC
barrier: 77.9 ± 0.3 kcal/mol


reactant: FC1=C2CN2S1
product: FC(=S)C1=NC1
barrier: 11.0 ± 0.4 kcal/mol


reactant: CN1NCS[C@@H]2C[C@@]1(N)C2
product: C=NN(C)[C@@]1(N)C[C@@H](S)C1
barrier: 46.1 ± 0.7 kcal/mol

reactant: CN1NCS[C@@H]2C[C@@]1(N)C2
product: CC1CC(=N)N(C)NCS1
barrier: 63.0 ± 0.7 kcal/mol

reactant: CN1NCS[C@@H]2C[C@@]1(N)C2
product: C[NH+]1N[CH-]SC2CC1(N)C2
barrier: 67.9 ± 0.7 kcal/mol

reactant: CN1NCS[C@@H]2C[C@@]1(N)C2
product: CN1NCSC2C=C1C2.N
barrier: 72.5 ± 0.7 kcal/mol


reactant: C1=CPOC1
product: [H][H].c1copc1
barrier: 38.3 ± 0.4 kcal/mol

reactant: C1=CPOC1
product: C1OP2CC12
barrier: 51.7 ± 2.0 kcal/mol

reactant: C1=CPOC1
product: O=CCC=P
barrier: 65.6 ± 0.4 kcal/mol

reactant: C1=CPOC1
product: C1=CCOP=1.[H][H]
barrier: 91.9 ± 0.4 kcal/mol